Calculated start, saddle point and product (gas phase, no zero-point energy; from a machine-learned potential, ±9 kJ/mol)

F/C(Br)=N\SOC1=CSSC1 → O=C1CSS[C@@H]1[C@](F)(Br)N=S ([3,3] sigmatropic shift)

14
reactant, positions in Å
F -0.41 2.41 0.06
C -1.70 2.18 -0.10
Br -2.75 3.49 0.71
N -2.19 1.21 -0.72
S -1.54 -0.05 -1.52
O 0.11 0.01 -1.43
C 0.70 -0.51 -0.29
C 1.69 0.15 0.31
S 2.52 -0.69 1.60
S 0.97 -2.06 1.84
C 0.37 -1.91 0.14
H 2.06 1.12 0.01
H -0.70 -2.09 0.17
H 0.84 -2.63 -0.54

14
transition state, 103 kJ/mol above the reactant
F -0.12 2.53 -0.94
C -0.79 1.70 -0.13
Br -1.13 2.48 1.54
N -1.60 0.77 -0.56
S -1.60 0.38 -2.14
O 0.74 -0.61 -1.69
C 0.69 -0.63 -0.47
C 1.11 0.46 0.37
S 1.27 0.16 2.02
S 0.02 -1.50 2.06
C 0.05 -1.80 0.27
H 1.71 1.26 -0.05
H -0.98 -1.88 -0.08
H 0.60 -2.71 0.04

14
product, -10 kJ/mol relative to the reactant
F -0.08 2.46 -0.96
C -0.46 1.53 -0.06
Br -1.19 2.46 1.47
N -1.54 0.68 -0.52
S -2.32 1.07 -1.82
O 0.99 -0.76 -1.70
C 0.68 -0.68 -0.54
C 0.78 0.65 0.25
S 1.14 0.17 1.94
S -0.26 -1.35 1.94
C 0.21 -1.88 0.28
H 1.64 1.20 -0.13
H -0.65 -2.32 -0.22
H 1.02 -2.60 0.31

Changing bonds at start, saddle and product (Å; atoms numbered as listed): S5-O6 1.66, 2.58, 3.79; C2-C8 3.98, 2.32, 1.55